Computed reactions and their energies (gas phase, electronic energies; products apart; closed-shell steps only; ±0.6 kcal/mol)

CCC1=NC[C@H](C)[C@H]1F
- CCC1=NCC(C)=C1.F: reaction energy 5.7 kcal/mol  (loss of hydrogen fluoride)
- CCC1=CC(C)C=N1.F: reaction energy 11.0 kcal/mol  (loss of hydrogen fluoride)
- C/C=C1/NC[C@H](C)[C@H]1F: reaction energy 7.0 kcal/mol  ([1,3] hydrogen shift)
- CCC1=[NH+][CH-][C@H](C)[C@H]1F: reaction energy 36.7 kcal/mol  ([1,2] hydrogen shift)
- CC[C@H]1N2C[C@H](C)[C@]12F: reaction energy 37.4 kcal/mol
- C=NC(CC)/C(F)=C\C: reaction energy 26.0 kcal/mol
- C=N/C(CC)=C(/F)CC: reaction energy 23.3 kcal/mol